Computed reactions and their energies (gas phase, no zero-point energy; products apart; closed-shell steps only; machine-learned potential, ±0.6 kcal/mol)

Reactions of CCCC(N)CBr

| product | reaction energy (kcal/mol) |
|---|---|
| CCCC(C)(N)Br | -7.9 |
| Br.C=C(N)CCC | 15.4 |
| CC/C=C/CBr.N | 15.6 |
| CC/C=C\CBr.N | 16.7 |
| CBr.CCCC=N | 20.4 |
| CCC.N=CCBr | 20.6 |


Reactions of C/C=C\N(C)SCCl

| product | reaction energy (kcal/mol) |
|---|---|
| CC/C=N/C.S=CCl | 6.1 |


Reactions of CC#C[C@@H](O)[C@@H]1CON=C1C

| product | reaction energy (kcal/mol) |
|---|---|
| C=C([C@H](O)C#CC)[C@@H](C)N=O | 30.0 |
| CC#CC=O.CC1=NOCC1 | 15.8 |


Reactions of C#CCC(C)(P)OCC

| product | reaction energy (kcal/mol) |
|---|---|
| C=C=C.CCOC(C)=P | 12.2 |
| C#CCC(C)=P.CCO | 13.5 |
| C=C(P)OCC.C=C=C | 19.0 |
| C#C/C=C(/C)P.CCO | 10.7 |
| C.C#CCC(=P)OCC | 11.8 |


Reactions of O=C=C=C1CC2CCN12

| product | reaction energy (kcal/mol) |
|---|---|
| O=CC#CCC1CC=N1 | -2.9 |
| C=C.O=C=C=C1CC=N1 | 22.5 |
| O=C=C=CCC1CC=N1 | -2.8 |


Reactions of CN(C)C(C)(F)C(C)(C)S

| product | reaction energy (kcal/mol) |
|---|---|
| C=C(N(C)C)C(C)(C)S.F | 15.9 |
| CN(C)C(C)(S)C(C)(C)F | 6.2 |
| C=C(C)C(C)(F)N(C)C.S | 15.8 |
| C=C(F)C(C)(C)S.CNC | 21.9 |
| C.CN(C)C1(F)SC1(C)C | 12.7 |
| C=C(C)S.C[C-](F)[NH+](C)C | 80.7 |


Reactions of C=C(O)C1=NCC(N)C1=O

| product | reaction energy (kcal/mol) |
|---|---|
| N[C@@H]1CN=C2C(=O)C[C@]21O | 26.3 |
| CC(=O)C1=NCC(N)C1=O | -2.3 |
| C=C(O)[C@@]12NC[C@@H](N1)C2=O | 33.7 |
| C=C(O)C1=C(O)C(N)C=N1 | 10.6 |


Reactions of Br[C@@]12OC[C@@H](O1)S2

| product | reaction energy (kcal/mol) |
|---|---|
| O=C(Br)OCC=S | -31.7 |
| O=CCOC(=S)Br | -21.5 |